Isomers by computed energy, eV (electronic energies, gas phase; best shapes found)

isomer,energy
C/C(=C\CCC=N)C(F)CF,0.00
C=CN[C@](C)(C=C)[C@H](F)CF,0.34 ± 0.03
C=CN1[C@H](C)[C@]1(C)[C@H](F)CF,0.71 ± 0.03
[CH-]=C[NH2+][C@](C)(C=C)[C@H](F)CF,3.33 ± 0.03

isomer,energy
N#CCCC(=O)O[O-],0.00
N#CC/C=C(\[O-])OO,0.05 ± 0.03
N#CCCC1([O-])OO1,0.18 ± 0.02

isomer,energy
C/C(Br)=C(/C)CCl,0.00
C/C=C\C(C)(Cl)Br,0.21 ± 0.02
C[C@H]1[C@@H](Cl)[C@]1(C)Br,0.40 ± 0.02

isomer,energy
CCC/C=N/C(C)=N,0.00
CCC/C=N\C(C)=N,0.06 ± 0.02
C=CCC/N=C(/C)N,0.12 ± 0.02
C/C(N)=N/C1CCC1,0.21 ± 0.02
C=C(N)NC1CCC1,0.60 ± 0.02

isomer,energy
CC(N)N(C)C=O,0.00
C=C(N)N(C)CO,0.89 ± 0.02
CN1COCC1N,0.94 ± 0.02
COCN(C)C=N,1.03 ± 0.02
CNCOCC=N,1.41 ± 0.02
C=NC(N)COC,1.45 ± 0.02
C[NH+]1CO[CH-]C1N,3.79 ± 0.02
CN1CO[CH-]C1[NH3+],4.03 ± 0.02

isomer,energy
C=C(C)C(C)=O,0.00
CC(C)=CC=O,0.18 ± 0.01
C=C(C)CC=O,0.37 ± 0.01
CC1=CCOC1,0.46 ± 0.01
C=C(C)C1CO1,1.31 ± 0.01
C=C1CC1CO,1.66 ± 0.01
C[C@]12C[C@H]1CO2,1.70 ± 0.01
C=[O+][CH-]C(=C)C,2.95 ± 0.01